Loss of propene, calculated barrier and reaction energy (gas phase, no zero-point energy; products apart; closed-shell steps only; ±0.7 kcal/mol)

(barrier, reaction energy; kcal/mol)
- CCCOS(=O)(=O)c1ccccc1 → C=CC.O=S(=O)(O)c1ccccc1: 47, 17
- CC(C)C(C)(/C=C/N)SC=O → C/C(=C/CN)SC=O.C=CC: 62, 26
- C=CC/C(=N\O)NC(C)=O → C=CC.CC(=O)N=C=NO: 67, 43
- CC(C)C(=C=O)[SiH2]N → C=CC.N[SiH2]C#CO: 67, 55
- C=CC/C(COC)=N\O → C=CC.COCC#[N+][O-]: 79, 35
- C=C(C#N)CCC → C=C=C=N.C=CC: 81, 66
- CO[C@@H](C(=O)C(C)C)[C@@H](N)Cl → C=CC.CO[C@@H](C=O)[C@@H](N)Cl: 87, 31
- CC[C@@H]1O[C@H]1CF → C=CC.O=CCF: 89, 8
- C=C(C)C1(N)CCC1 → C=CC.N=C1CCC1: 103, 20
- CC(C)C(CCS)C(C)(C)O → C=CC.CC(C)(O)CCCS: 113, 19